Isomers, calculated energies in kJ/mol (gas phase, electronic energies; best shapes found)

isomer,energy
C=C1OC=C(CS)[Si]1(C)C,0
C=C1OCC2(CS2)[Si]1(C)C,19 ± 3
C=C1O[C@H]2SC[C@@H]2[Si]1(C)C,81 ± 3
C=CO/C=C(/CS)[Si](=C)C,207 ± 3

isomer,energy
C=C(C)/C(CC)=C(\[SiH3])C=O,0
C=C(C)C(=C/C)/C([SiH3])=C\O,2 ± 3
CCC1=C(C)CC1([SiH3])C=O,18 ± 3

isomer,energy
CC(=N)C1=NNC[SiH2]1,0
C=C(N)C1=NNC[SiH2]1,17 ± 2
C=C(N)C1=N[NH2+]C[SiH-]1,187 ± 2
C1NN/C(=C2/CN2)[SiH2]1,209 ± 2
C=C([NH-])C1N=[NH+]C[SiH2]1,248 ± 9

isomer,energy
C=C(C)C(N)(CC)CF,0
CCC1(CF)NC1(C)C,32 ± 3
C=C(C)C([NH3+])([CH-]F)CC,296 ± 3

isomer,energy
CCC1(F)CC=C([SiH3])C1,0
C=C/C([SiH3])=C(/CC)CF,108 ± 3
CCC1(CF)CC=C1[SiH3],120 ± 3

isomer,energy
C=C1[C@H]2[C@@H]1O[C@@]2(F)C(=O)F,0
O=C(F)[C@]1(F)OCC2=C[C@@H]21,17 ± 3
O=C(F)C1(F)OCC12C=C2,20 ± 3
FC1=C(F)OC2C=C2CO1,114 ± 3